Computed activation energies (gas phase, electronic energies; relative to separate molecules; closed-shell steps only)

Reactions of N/C=C(\O)CN=C=O

| product | barrier (eV) |
|---|---|
| N[C@@H]1C(=O)N2C[C@@]12O | 1.52 ± 0.02 |
| N[C@@H]1C(=O)N=C[C@@H]1O | 2.43 ± 0.02 |
| N/C=C1/CN=C(O)O1 | 2.57 ± 0.02 |
| NC1C(=O)CN1C=O | 2.76 ± 0.09 |
| N/C=C1/CNC(=O)O1 | 2.81 ± 0.03 |
| NC1C(=O)CNC1=O | 2.83 ± 0.03 |
| N=CC1(O)CN=C1O | 2.98 ± 0.02 |

* * *

Reactions of CC(=O)/C(O)=C(/F)S

| product | barrier (eV) |
|---|---|
| C/C(O)=C(\O)C(F)=S | 0.11 ± 0.02 |
| CC(=O)[C@@]1(O)S[C@@H]1F | 1.94 ± 0.02 |
| CC(=O)C(O)=C=S.F | 2.13 ± 0.02 |
| C/C(O)=C1/OC1(F)S | 2.30 ± 0.02 |
| C=C(O)C(=O)C(F)S | 3.00 ± 0.03 |
| C=C(O)C(O)C(F)=S | 3.54 ± 0.02 |

* * *

Reactions of CC(C)C(CF)C(C)C

| product | barrier (eV) |
|---|---|
| C=C(C(C)C)C(C)C.F | 2.68 ± 0.03 |
| CC(C)C1CC1(C)C.F | 3.47 ± 0.03 |

* * *

Reactions of C#C[C@@](C)(F)[C@@H](C)OC

| product | barrier (eV) |
|---|---|
| C=C=C(C)F.C=COC | 2.71 ± 0.03 |

* * *

Reactions of CS[C@@]1(F)C[C@@H](C)[C@]1(C)Cl

| product | barrier (eV) |
|---|---|
| CSC1(F)CC(C)=C1C.Cl | 2.57 ± 0.03 |
| C=[S+][C-]1C[C@@H](C)[C@]1(C)Cl.F | 2.62 ± 0.03 |
| C=C[C@](C)(Cl)[C@@](C)(F)SC | 3.16 ± 0.09 |

* * *

Reactions of C1CS[SiH2]1.ClC1OC12CC2

| product | barrier (eV) |
|---|---|
| ClC1SCC[SiH2]OC12CC2 | 1.39 ± 0.03 |
| ClCC1(O[SiH]2CCS2)CC1 | 1.57 ± 0.03 |
| Cl[C@@H](O[Si@H]1CCS1)C1CC1 | 1.79 ± 0.03 |
| ClC1O[SiH2]CCSC12CC2 | 1.79 ± 0.09 |
| Cl[C@@H](O[Si@@H]1CCS1)C1CC1 | 2.13 ± 0.03 |